Computed reactions, easiest found (gas phase, no zero-point energy; products apart; closed-shell steps only)

# C=C1P[C@@]2(C)CS[C@@H]1C[C@H]2S

| product | reaction energy (kJ/mol) | barrier (kJ/mol) |
|---|---|---|
| CC1=P[C@@]2(C)CS[C@@H]1C[C@H]2S | -18 ± 3 | 194 ± 3 |
| CC(=P)[C@H]1C[C@@H](S)C(C)=CS1 | 59 ± 3 | 250 ± 3 |
| C[C@@]12P[C@@]3(C)CS[C@@H]1C[C@H]3S2 | -24 ± 3 | 251 ± 4 |
| C=C1P[C@](C)(C=S)CS[C@@H]1C | 58 ± 3 | 335 ± 3 |
| C=C1P=C(C)CSC1CCS | 50 ± 3 | 359 ± 3 |
| C[C@]12CS[C@@H]3C[C@H]1SC[C@H]3P2 | 349 ± 3 | 391 ± 3 |

---

# CONC1COSC(=C=N)C1

| product | reaction energy (kJ/mol) | barrier (kJ/mol) |
|---|---|---|
| CONC(CO)CC(=S)C#N | -83 ± 3 | 191 ± 3 |
| CONC(C=O)CC(=S)C=N | -66 ± 3 | 201 ± 3 |
| CONC1COC(=N)C(=S)C1 | -98 ± 3 | 228 ± 9 |
| C=O.N=C=C1CC(N)COS1 | -88 ± 3 | 250 ± 9 |
| CON[C@@H]1COS[C@]2(C=N2)C1 | 78 ± 3 | 287 ± 3 |

---

# C=C1C(F)C[BH-]2[OH+]C21

| product | reaction energy (kJ/mol) | barrier (kJ/mol) |
|---|---|---|
| C=C1CB(O)CC1F | -234 ± 2 | 90 ± 2 |
| CC12C(F)C[BH-]3C1[O+]32 | 8 ± 2 | 209 ± 2 |
| CC1=CB(O)CC1F | -270 ± 2 | 268 ± 2 |

---

# C[C@@]1(N)C[C@@H](N)ON1

| product | reaction energy (kJ/mol) | barrier (kJ/mol) |
|---|---|---|
| C/C(N)=[NH+]/[O-].C=CN | 118 ± 2 | 193 ± 2 |
| CC1=NOC(N)C1.N | 9 ± 2 | 230 ± 2 |
| CC(=N)CC(N)ON | 48 ± 2 | 250 ± 2 |
| CC1(N)C=CON1.N | 83 ± 2 | 302 ± 2 |
| C=C(N)NC.NC=O | -81 ± 2 | 306 ± 2 |
| C=C1CC(N)ON1.N | 87 ± 2 | 314 ± 2 |

---

# CC(=O)C(N)C=C=C(C)F

| product | reaction energy (kJ/mol) | barrier (kJ/mol) |
|---|---|---|
| C=C(O)C(N)C=C=C(C)F | 40 ± 3 | 295 ± 3 |

---

# N/N=C/N=C1/CC(Cl)O1

| product | reaction energy (kJ/mol) | barrier (kJ/mol) |
|---|---|---|
| N/N=C/N=C(\Cl)CC=O | -35 ± 3 | 160 ± 3 |
| [NH3+]/N=[C-]/N=C1/CC(Cl)O1 | 202 ± 3 | 235 ± 3 |
| N=NC/N=C1/CC(Cl)O1 | 36 ± 3 | 287 ± 3 |